Computed activation energies (gas phase, no zero-point energy; relative to separate molecules; closed-shell steps only)

O=C1CC[BH-]2C[S+]21
- O=CCCB1CS1: barrier 168 ± 2 kJ/mol
- B1CCC2(CS2)O1: barrier 185 ± 2 kJ/mol
- CB1CCC(=O)S1: barrier 187 ± 2 kJ/mol
- O=C=CC[BH-]1C[SH+]1: barrier 222 ± 2 kJ/mol
- O=CCC[BH-]1C=[S+]1: barrier 229 ± 2 kJ/mol
- S=C1CCBCO1: barrier 266 ± 2 kJ/mol
- OC1=CC[BH-]2C[S+]21: barrier 296 ± 2 kJ/mol  ([1,3] hydrogen shift)

* * *

C/C(O)=C\N=C(/C)C(C)C
- CC(=O)C/N=C(\C)C(C)C: barrier 238 ± 3 kJ/mol  ([1,3] hydrogen shift)
- C=C(/N=C/C(C)O)C(C)C: barrier 287 ± 3 kJ/mol  ([1,5] hydrogen shift)

* * *

C[C@H](O)[C@@H]([SiH3])N(C)C
- C/C=C(/[SiH3])N(C)C.O: barrier 274 ± 2 kJ/mol  (loss of water)
- C=CC([SiH3])N(C)C.O: barrier 299 ± 2 kJ/mol  (loss of water)
- CC=O.CN(C)C[SiH3]: barrier 364 ± 2 kJ/mol  (loss of acetaldehyde)

* * *

C#CC(Br)/C(=C/Cl)C(O)O
- C#CC(Br)/C(C=O)=C/Cl.O: barrier 185 ± 3 kJ/mol  (loss of water)
- C=C1O[C@H](O)/C(=C\Cl)[C@@H]1Br: barrier 260 ± 3 kJ/mol
- C#CC(Br)/C=C/Cl.O=CO: barrier 316 ± 3 kJ/mol  (loss of formic acid)
- OC(O)C1=C(Cl)CC(Br)=C1: barrier 319 ± 3 kJ/mol
- C=C=CBr.OC(O)C#CCl: barrier 328 ± 3 kJ/mol
- OC1OCC(Br)=C/C1=C/Cl: barrier 334 ± 3 kJ/mol
- C=C1C(Cl)=C(C(O)O)C1Br: barrier 368 ± 9 kJ/mol

* * *

CNC(=S)C#CC#CN
- C/N=C1/C=C(C#CN)S1: barrier 272 ± 3 kJ/mol
- CNC1=C(C#CC=N)S1: barrier 302 ± 3 kJ/mol
- CNC(=S)C=C=C=C=N: barrier 305 ± 3 kJ/mol  ([1,5] hydrogen shift)
- C/N=C(\S)C#CC#CN: barrier 325 ± 3 kJ/mol

* * *

C=COC(=C=O)OC
- C#C.COC(=O)C=O: barrier 195 ± 1 kJ/mol  (loss of acetylene)
- COC#COCC=O: barrier 211 ± 1 kJ/mol  ([3,3] sigmatropic shift)

* * *

C=NC#CBO.ClC1C=NNC1
- OBC1=C=NCN2NC[C@H](Cl)[C@@H]12: barrier 55 ± 4 kJ/mol  ([4+2] cycloaddition)

* * *

CNCC(Br)=C=NCN(C)O
- CNC/C(Br)=C/[N-]C[N+](C)=O: barrier 134 ± 3 kJ/mol  ([1,5] hydrogen shift)
- C=N/C=C(/Br)CNC.C=NO: barrier 153 ± 3 kJ/mol
- CNC/C(Br)=C\[N-]C[N+](C)=O: barrier 179 ± 9 kJ/mol  ([1,5] hydrogen shift)
- C=C(Br)/C=N/CN(C)O.C=N: barrier 207 ± 9 kJ/mol
- C/N=C\N=C=C(Br)CNC.O: barrier 248 ± 3 kJ/mol  (loss of water)
- C=NCN=C=C(Br)CNC.O: barrier 274 ± 3 kJ/mol  (loss of water)

* * *

CONCCPSC
- CO.CSPCC=N: barrier 247 ± 2 kJ/mol  (loss of methanol)
- C=CPSC.CON: barrier 257 ± 2 kJ/mol
- CO.CSP1CCN1: barrier 270 ± 9 kJ/mol  (loss of methanol)
- COCNCPSC: barrier 355 ± 3 kJ/mol

* * *

C#C/C=C(/N)C(=C)C
- CC1=C(N)C=C=CC1: barrier 149 ± 2 kJ/mol  (ring closure (ring of 6))

* * *

CC1(C)[C@H](O)[C@]12CO2
- C=C(C)C1(CO)CO1: barrier 228 ± 1 kJ/mol
- CC1(C)[C@@H](C=O)[C@H]1O: barrier 252 ± 8 kJ/mol
- CC1(C)C(O)=C1CO: barrier 329 ± 1 kJ/mol